Calculated relative energies of isomers, kcal/mol (gas phase, no zero-point energy; best shapes found; ±0.6 kcal/mol)

CC(C)(CCl)OC=O  0.0
CCC(C)(Cl)OC=O  1.1
CC1(C)COC(Cl)O1  8.9